Retro-[2+2] cycloaddition: 6 computed examples (electronic energies, gas phase; products apart; closed-shell steps only; machine-learned potential)

barrier, reaction energy in kcal/mol
C1CC2=C(CO1)CO2>>C1#CCOCC1.C=O  64.1 ± 0.3  51.2 ± 0.3
CC[C@]1(O)SC[C@H]1/C=N\C>>C=S.CC/C(O)=C/C=N\C  46.6 ± 0.7  24.0 ± 0.7
CC[C@H](/C(Br)=C\Br)[C@H]1CNO1>>C=N.CCC(C=O)/C(Br)=C\Br  39.6 ± 2.1  -23.6 ± 0.8
CC1(C)CCP1>>C=C.CC(C)=P  63.6 ± 2.0  28.9 ± 0.4
COS[C@]12C[C@@]1(C)O[C@H]2F>>COSC1=C(C)C1.O=CF  64.0 ± 0.7  19.2 ± 0.7
C[C@H]1O[C@@]2(C)OC[C@@H]12>>C=O.CC1=CC(C)O1  47.4 ± 0.4  20.5 ± 0.3